Addition: 10 computed examples (electronic energies, gas phase; relative to separate molecules; closed-shell steps only)

barrier, reaction energy in kcal/mol
Br.N#Cc1ccco1 → N#CC1=CC(Br)CO1: 36.3 ± 0.6, -1.0 ± 0.6
C=CC=C.N#Cc1ccc(C#N)cc1 → C=CC(=C)C1C=C(C#N)CC=C1C#N: 64.1 ± 1.0, +7.4 ± 1.0
C=COC.COC#N → C=C(OC)C(=N)OC: 79.8 ± 0.6, -25.0 ± 0.6
CC(=O)C#N.NO → CC(O)(C#N)NO: 26.6 ± 0.5, -15.0 ± 0.5
C=CC(=C)C.N#CCCl → C=C(C)C(C)N=C=CCl: 41.1 ± 0.6, +7.9 ± 0.6
C=P.C[Si](C)(C)C#N → C=P/N=C/[Si](C)(C)C: 51.5 ± 0.6, +0.3 ± 0.6
N#Cc1ccco1.O=CO → N#CC1=CC(OC=O)CO1: 45.0 ± 0.7, +4.0 ± 0.7
C=CO.N#CCN → C=COC(=N)CN: 49.9 ± 0.5, -10.1 ± 0.5
C=CCC#N.Oc1ccccc1 → C[C@@H](CC#N)[C@H]1C=CC=CC1=O: 33.9 ± 0.8, -7.1 ± 0.8
C=P.N#CB(O)O → CPOB(O)C#N: 32.5 ± 0.5, -33.2 ± 0.5